Computed reactions and their energies (electronic energies, gas phase; products apart; closed-shell steps only; from a machine-learned potential, ±0.6 kcal/mol)

product, reaction energy (kcal/mol)

**C=C(C)c1nn(O)oc1=O**
C=C(C)[C]/N=N/O.O=C=O	3
CC1=C(/N=N/O)C(=O)OC1	-33
C=C(C)C(=N)C(=O)ON=O	-4

**C[C@@H]1OCNC[C@H]1O**
C=NC[C@@H](O)[C@H](C)O	10
CC1OCNCC1=O.[H][H]	25

**CO/C(=C\S)NO**
CO/C(CS)=N\O	-14
C[SH+]/C=C(\[O-])NO	6
C[OH+]/C(=C\S)[N-]O	48
CON/C(O)=C\S	-6

**CCC[C@@]1(S)CC[C@H](OC)N1**
CCC[C@@]1([S-])CC[C@H](OC)[NH2+]1	19
CCCC1(S)CCC=N1.CO	13
CCCC(S)(CCC=O)NC	7

**O=C1CCSC(F)=N1**
C=C.O=C=NC(F)=S	33
OC1=CCSC(F)=N1	11
C=CC(=O)/N=C(/F)S	16
CC1C(=O)N1C(F)=S	39
C=CC(=O)NC(F)=S	11
C=CSC(F)N=C=O	18

**COCC(C)(Br)CCBr**
Br.CO/C=C(\C)CCBr	18
Br.C=C(CCBr)COC	23
Br.CO/C=C(/C)CCBr	18
Br.COC/C(C)=C\CBr	21
Br.C=CC(C)(Br)COC	21
COCC(C)(CBr)CBr	0
C.CC(Br)(C=O)CCBr	-1